Computed reactions, easiest found (electronic energies, gas phase; relative to separate molecules; from a machine-learned potential, ±1.5 kJ/mol)

reaction, barrier, reaction energy (kJ/mol)
CCO.O/C=C/CCO>>CCOC(O)CCCO,205,-93
CCO.O/C=C/CCO>>CCOC(CO)CCO,265,-62
CCO.O/C=C/CCO>>CCC(CCO)C(O)O,345,-128